Loss of formaldehyde: 13 computed examples (electronic energies, gas phase; products apart; closed-shell steps only)

barrier, reaction energy in kcal/mol
- C=C(OC)OCO → C=O.COC(C)=O: 21.9 ± 0.3, -13.9 ± 0.3
- C=C(CCO)OCO → C=O.CC(=O)CCO: 34.5 ± 0.3, 1.3 ± 0.3
- C=C(F)N(/C=C(\C)CC)OC → C=O.CC/C(C)=C/N=C(\C)F: 37.5 ± 0.9, -35.5 ± 0.8
- CO[C@@H](C=S)[C@@H](C)C(C)C → C=O.CC(C)C(C)/C=C/S: 42.6 ± 0.7, 10.5 ± 0.7
- C=C/C(=C\SC)NCO → C=CC(=N)CSC.C=O: 44.4 ± 0.6, 16.1 ± 0.6
- COOC(Cl)NCO → C=O.COOC(N)Cl: 49.3 ± 0.6, 17.6 ± 0.6
- C=C=CC(/N=N/C)OC → C=C/C=C/N=N/C.C=O: 50.0 ± 0.7, -5.5 ± 0.6
- COCC(=S)SC → C=C(S)SC.C=O: 52.3 ± 0.5, 19.0 ± 0.5
- OCOC1=CC1 → C=O.OC1=CC1: 52.9 ± 0.3, 16.0 ± 0.2
- CCC(O)([SiH3])SCO → C=O.CCC(O)([SiH3])S: 54.2 ± 0.6, 19.1 ± 0.6
- COC=C=C(F)PC → C#CC(F)PC.C=O: 55.7 ± 0.6, 16.4 ± 0.6
- CC(CC=O)OBS → C=C(C)OBS.C=O: 73.2 ± 0.6, 29.6 ± 0.6
- C=CC(C)OCCF → C/C=C/CCF.C=O: 91.9 ± 0.6, 10.4 ± 0.6